Lowest calculated barriers found (electronic energies, gas phase; relative to separate molecules; products apart, ions in contact; closed-shell steps only)

{"reactant": "CN1CN1N.OC1CBPC1", "reactions_kcal_mol": [{"product": "CN1B(CC(O)CP)CN1N", "reaction_energy": -45, "barrier": 52, "error": 1}]}

---

{"reactant": "CNC1=CC(C)(C)C[SiH2]C1", "reactions_kcal_mol": [{"product": "C/N=C1\\C[SiH2]CC(C)(C)C1", "reaction_energy": -5, "barrier": 60, "error": 1, "type": "[1,3] hydrogen shift"}, {"product": "C=C(C=C(C)C)NC.C=[SiH2]", "reaction_energy": 66, "barrier": 66, "error": 1, "type": "retro-[4+2] cycloaddition"}, {"product": "C.CNC1=C[SiH2]CC(C)=C1", "reaction_energy": 11, "barrier": 72, "error": 1, "type": "loss of methane"}]}

---

{"reactant": "F/C=C/CCS.OC/C=N\\O", "reactions_kcal_mol": [{"product": "OC[C@H](NO)[C@H](F)/C=C/CS", "reaction_energy": -15, "barrier": 35, "error": 1, "type": "addition"}, {"product": "O=N[C@H](CO)[C@@H](F)CCCS", "reaction_energy": -11, "barrier": 42, "error": 1, "type": "addition"}]}

---

{"reactant": "C/C=C(\\C#N)B(C)C", "reactions_kcal_mol": [{"product": "C=CC(=C=N)B(C)C", "reaction_energy": 22, "barrier": 61, "error": 1, "type": "[1,5] hydrogen shift"}, {"product": "C=CC1(B(C)C)C=N1", "reaction_energy": 49, "barrier": 77, "error": 2}, {"product": "[C-]#[N+]/C(C)=C\\B(C)C", "reaction_energy": 25, "barrier": 114, "error": 1}]}

---

{"reactant": "CCC1=C(C#CCO)CN1", "reactions_kcal_mol": [{"product": "OCC=C=C1CNC12CC2", "reaction_energy": 14, "barrier": 66, "error": 2}, {"product": "C#CC1=C(CC)NC1.C=O", "reaction_energy": 20, "barrier": 76, "error": 1, "type": "loss of formaldehyde"}, {"product": "C/C=C1\\[NH2+]CC1=C=[C-]CO", "reaction_energy": 45, "barrier": 80, "error": 1, "type": "[1,3] hydrogen shift"}, {"product": "CCC1=NCC1=C=CCO", "reaction_energy": -5, "barrier": 84, "error": 1, "type": "[1,5] hydrogen shift"}]}

---

{"reactant": "CC[C@H](C)[C@@](C)(N)O", "reactions_kcal_mol": [{"product": "CCC(C)C(C)=O.N", "reaction_energy": 5, "barrier": 42, "error": 1, "type": "loss of ammonia"}, {"product": "CCC(C)C(C)=N.O", "reaction_energy": 10, "barrier": 53, "error": 1, "type": "loss of water"}, {"product": "C.CCC(C)C(=N)O", "reaction_energy": 5, "barrier": 94, "error": 1, "type": "loss of methane"}]}

---

{"reactant": "BCC(O)C(C)=O", "reactions_kcal_mol": [{"product": "[BH3-]CC(=[OH+])C(C)=O", "reaction_energy": 16, "barrier": 18, "error": 1, "type": "[1,3] hydrogen shift"}, {"product": "BC[C@H]1O[C@]1(C)O", "reaction_energy": 20, "barrier": 54, "error": 1}, {"product": "B/C=C/C(C)=O.O", "reaction_energy": 11, "barrier": 57, "error": 1, "type": "loss of water"}, {"product": "BCC(O)C(=C)O", "reaction_energy": 13, "barrier": 71, "error": 1, "type": "[1,3] hydrogen shift"}]}

---

{"reactant": "O=C1CC1C(=O)OF", "reactions_kcal_mol": [{"product": "C=CC(=O)OF.[C-]#[O+]", "reaction_energy": -19, "barrier": 19, "error": 1, "type": "retro-[2+1] cycloaddition"}, {"product": "C=CC#[O+].O=C=O.[F-]", "reaction_energy": -6, "barrier": 34, "error": 2}]}